Reactions found by calculation (gas phase, no zero-point energy; relative to separate molecules; products apart, ions in contact; closed-shell steps only)

reactant: ClC(=[CH2:1])[O:2][CH2:3][OH:4]
product: ClC([CH3:1])=[O:2].[CH2:3]=[O:4]
bonds: broken O2–C3, O4–H5; formed C1–H5
barrier: 117 ± 2 kJ/mol
reaction energy: -29 ± 2 kJ/mol

reactant: C=C(Cl)[O:1][CH2:2][OH:3]
product: C=C(Cl)[OH:1].[CH2:2]=[O:3]
bonds: broken O1–C2, O3–H4; formed O1–H4
barrier: 206 ± 2 kJ/mol
reaction energy: +57 ± 2 kJ/mol

---

reactant: CCC1C(=S)CC[N:2]([NH2:3])[S:1]1
product: CCC(C(=S)CC[N:2]=[NH:3])[SH:1]
bonds: broken S1–N2, N3–H4; formed S1–H4
barrier: 188 ± 9 kJ/mol
reaction energy: +16 ± 3 kJ/mol

reactant: CCC1S[N:1](N)C[CH2:2]C1=S
product: CCC1S[NH+:1](N)C[CH:2]=C1[S-]
bonds: broken C2–H3; formed N1–H3
barrier: 256 ± 3 kJ/mol
reaction energy: +141 ± 3 kJ/mol

reactant: CC[CH:1]1SN(N)CCC1=[S:2]
product: CC[C:1]1=C([SH:2])CCN(N)S1
bonds: broken C1–H3; formed S2–H3
barrier: 263 ± 3 kJ/mol
reaction energy: -10 ± 3 kJ/mol

reactant: C[CH2:1][CH:2]1SN(N)CC[C:3]1=S
product: C/[CH:1]=[CH:2]/SN(N)CC[CH:3]=S
bonds: broken C1–H4, C2–C3; formed C3–H4
barrier: 270 ± 3 kJ/mol
reaction energy: +91 ± 3 kJ/mol

reactant: CCC1S[N:1]([NH2:2])[CH2:3]CC1=S
product: CCC(S[N:1]=[NH:2])C(=S)C[CH3:3]
bonds: broken N1–C3, N2–H4; formed C3–H4
barrier: 288 ± 9 kJ/mol
reaction energy: +18 ± 3 kJ/mol

reactant: CCC1C(=S)C[CH2:4][N:2]([NH2:3])[S:1]1
product: CCC(C(=S)C/[CH:4]=[N:2]\[NH2:3])[SH:1]
bonds: broken S1–N2, N3–H5, C4–H6; formed S1–H5, N3–H6
barrier: 306 ± 3 kJ/mol
reaction energy: -3 ± 3 kJ/mol

---

reactant: CC1=C[CH2:2][B:3]1O.NC(=O)ON[OH:1]
product: C/C(=C/[CH3:2])[B:3](O)[O:1]NOC(N)=O
bonds: broken O1–H4, C2–B3; formed O1–B3, H4–C2
barrier: 110 ± 4 kJ/mol
reaction energy: -249 ± 4 kJ/mol

reactant: C[C:3]1=[CH:4]C[B:5]1O.ONOC([NH2:1])=[O:2]
product: C[C:3]12[NH+:1]=C(ONO)[O:2][B-:5]1(O)C[CH2:4]2
bonds: broken N1–H6; formed N1–C3, O2–B5, H6–C4
barrier: 132 ± 4 kJ/mol
reaction energy: -83 ± 4 kJ/mol

reactant: N[C:1](O[NH:3]O)=[O:2].O[B:6]1C[CH:5]=C1[CH3:4]
product: N[CH:1]1O[NH+:3](O)[B-:6]2(O)C[CH:5](C2=[CH2:4])[O:2]1
bonds: broken C4–H7; formed C1–H7, O2–C5, N3–B6
barrier: 272 ± 4 kJ/mol
reaction energy: +70 ± 4 kJ/mol

---

reactant: CC[C:1](S)([O:2]C)[O:3][BH:4]C[SiH3]
product: CC[C:1](S)=[O:3].C[O:2][BH:4]C[SiH3]
bonds: broken C1–O2, O3–B4; formed O2–B4
barrier: 88 ± 3 kJ/mol
reaction energy: +1 ± 3 kJ/mol

reactant: CC[C:1](OC)([SH:2])[O:3]BC[SiH3]
product: CC[C:1](OC)=[S:2].[SiH3]CB[OH:3]
bonds: broken C1–O3, S2–H4; formed O3–H4
barrier: 190 ± 3 kJ/mol
reaction energy: +2 ± 3 kJ/mol

---

reactant: C1N=C([OH:3])ON1.O1N2[CH2:1][P:2]12
product: C1N=C([O:3][P:2]2ON2[CH3:1])ON1
bonds: broken C1–P2, O3–H4; formed C1–H4, P2–O3
barrier: 144 ± 3 kJ/mol
reaction energy: -184 ± 3 kJ/mol

---

reactant: COC(N)/[C:1](Cl)=C\[O:2][CH2:3][NH2:4]
product: CO[C@H](N)[C@H:1](Cl)C=[O:2].[CH2:3]=[NH:4]
bonds: broken O2–C3, N4–H5; formed C1–H5
barrier: 166 ± 3 kJ/mol
reaction energy: +35 ± 3 kJ/mol

---

reactant: CC[P:2](C#[CH:1])[NH:3][CH3:4]
product: CC[P:2]=C=[CH2:1].[NH:3]=[CH2:4]
bonds: broken P2–N3, C4–H5; formed C1–H5
barrier: 179 ± 2 kJ/mol
reaction energy: +122 ± 2 kJ/mol

reactant: CC[P:2](C#[CH:1])[NH:3]C
product: CC[P:2]12=[C-][CH:1]1[NH+:3]2C
bonds: formed C1–P2, C1–N3
barrier: 218 ± 2 kJ/mol
reaction energy: +201 ± 2 kJ/mol

reactant: CCP(C#[CH:1])N[CH3:2]
product: CCP1#C[CH2:1][CH2:2]N1
bonds: broken C2–H3; formed C1–C2, C1–H3
barrier: 252 ± 2 kJ/mol
reaction energy: +146 ± 2 kJ/mol

reactant: C#[C:1][P:2](CC)[NH:3]C
product: C#[CH:1].CC/[P:2]=[N:3]\C
bonds: broken C1–P2, N3–H4; formed C1–H4
barrier: 320 ± 2 kJ/mol
reaction energy: +144 ± 2 kJ/mol

reactant: C#[C:1][P:2](CC)[NH:3]C
product: C#[CH:1].CC/[P:2]=[N:3]/C
bonds: broken C1–P2, N3–H4; formed C1–H4
barrier: 323 ± 2 kJ/mol
reaction energy: +144 ± 2 kJ/mol

reactant: C[NH:4]P(C[CH3:3])[C:2]#[CH:1]
product: C[NH+:4]1P2C[CH2:3][CH2:1][C-:2]21
bonds: broken C3–H5; formed C1–C3, C1–H5, C2–N4
barrier: 336 ± 9 kJ/mol
reaction energy: +116 ± 2 kJ/mol

---

reactant: C=[C:1]([CH3:2])[S:3]CNCC(C)CC
product: C=[C:1]=[CH2:2].CCC(C)CNC[SH:3]
bonds: broken C1–S3, C2–H4; formed S3–H4
barrier: 384 ± 3 kJ/mol
reaction energy: +159 ± 3 kJ/mol

---

reactant: CC1=NC[CH:1]2N=[C:2]12
product: CC1=NC[CH:1]=N[C:2]1
bonds: broken C1–C2
barrier: 130 ± 9 kJ/mol
reaction energy: +7 ± 2 kJ/mol

reactant: CC1=N[CH2:1]C2C1=[N:2]2
product: CC1=C2C([CH:1]=N1)[NH:2]2
bonds: broken C1–H3; formed N2–H3
barrier: 182 ± 2 kJ/mol
reaction energy: +51 ± 2 kJ/mol

reactant: C1C2N=C2C([CH3:1])=[N:2]1
product: C1C2N=C2C(=[CH2:1])[NH:2]1
bonds: broken C1–H3; formed N2–H3
barrier: 307 ± 2 kJ/mol
reaction energy: +30 ± 2 kJ/mol

---

reactant: OCN=C=[S+]C([CH3:1])=[O:2]
product: OCN=C=[S+]C(=[CH2:1])[OH:2]
bonds: broken C1–H3; formed O2–H3
barrier: 333 ± 2 kJ/mol
reaction energy: +79 ± 2 kJ/mol

---

reactant: CC(C)(C)[B:3](C)[CH2:2][CH3:1]
product: CC(C)(C)[BH:3]C.[CH2:1]=[CH2:2]
bonds: broken C1–H4, C2–B3; formed B3–H4
barrier: 143 ± 2 kJ/mol
reaction energy: +146 ± 2 kJ/mol

reactant: C[CH2:1][B:2](C)[C:3](C)(C)C
product: C[CH:1]([BH:2]C)[C:3](C)(C)C
bonds: broken C1–H4, B2–C3; formed C1–C3, B2–H4
barrier: 234 ± 2 kJ/mol
reaction energy: +34 ± 2 kJ/mol

reactant: CC(C)(C)[B:2](C[CH3:1])[CH3:3]
product: CC(C)(C)[B:2]1C[CH2:1]1.[CH4:3]
bonds: broken C1–H4, B2–C3; formed C1–B2, C3–H4
barrier: 234 ± 2 kJ/mol
reaction energy: +167 ± 2 kJ/mol

reactant: C[B:3]([CH2:2][CH3:1])[C:4](C)(C)C
product: C[B:3]([CH3:1])[CH2:2][C:4](C)(C)C
bonds: broken C1–C2, B3–C4; formed C1–B3, C2–C4
barrier: 262 ± 3 kJ/mol
reaction energy: -19 ± 2 kJ/mol

reactant: CC(C)(C)[B:2]([CH2:1]C)[CH3:3]
product: CC(C)(C)[B:2]=[CH2:3].C[CH3:1]
bonds: broken C1–B2, C3–H4; formed C1–H4
barrier: 270 ± 2 kJ/mol
reaction energy: +187 ± 2 kJ/mol

---

reactant: CCC[C:2]#[C:3]S.CS[C@@H]1C[C@H]1[OH:1]
product: CCC/[C:2]([O:1][C@@H]1C[C@H]1SC)=[CH:3]\S
bonds: broken O1–H4; formed O1–C2, H4–C3
barrier: 179 ± 4 kJ/mol
reaction energy: -140 ± 4 kJ/mol

reactant: CCC[C:2]#CS.CS[C@H]1C[C@@H]1[OH:1]
product: CCC[C@H:2]([C]S)[O:1][C@H]1C[C@@H]1SC
bonds: broken O1–H3; formed O1–C2, H3–C2
barrier: 248 ± 4 kJ/mol
reaction energy: +62 ± 4 kJ/mol

reactant: CCC[C:3]#CS.C[S:1][C@H:2]1C[C@@H]1O
product: CCC[C:3](=C=[SH+])[C@H:2]1C[C@@H]1O.C[S-:1]
bonds: broken S1–C2; formed C2–C3
barrier: 307 ± 4 kJ/mol
reaction energy: +163 ± 9 kJ/mol